Isomers, calculated energies in eV (gas phase, no zero-point energy; best shapes found; ±0.02 eV)

C[C@@H]1C=C[C@@](O)(CF)P1Br < C[C@@H]1C=C[C@](O)(Br)P1CF < CC(/C=C\C(=O)Br)PCF < C[C@@H]1C[C@H]2O[C@@]2(Br)P1CF < C[C@@H]1[C@H](/C=C(/O)Br)P1CF
0.00, 0.91, 1.09, 1.36, 1.84

C=C(CC#N)/N=C/O < N#CCN1C/C1=C\O < CC1=N[C@@H](O)[C@@]12C=N2 < C=C=NC(O)C1=NC1 < C=C=N[C@@]1(O)[C@@H]2CN21
0.00, 1.94, 2.31, 2.68, 2.87

C/C=N/OCOCC < C=CNOCOCC < CCOCON1CC1 < [CH]N(C)OCOCC
0.00, 0.60, 1.11, 2.14

COCCC#[S+] < C=[O+]C/C=C/S < C[OH+]CC=C=S < COCC=C=[SH+] < C[OH+]CC#CS
0.00, 0.31, 0.45, 1.07, 1.20

CC1=CSC=NC1 < CC1=CSCN=C1 < C[C@@]12CN=C[C@@H]1S2 < C=C1CN[C@@H]2S[C@H]12 < [C-]#[N+]C/C(C)=C\S < CC1=C[SH+]C=N[CH-]1
0.00, 0.06, 0.11, 0.40, 0.99, 1.89

CN(C)C(S)C#N < C[N+](C)=CC(=N)[S-] < C[NH+](C)C([S-])C#N
0.00, 0.42, 0.70

N=C1CC[C@@H](O)[C@H]1F < N=C1CC[C@@H]1[C@H](O)F < O/N=C1/CCCC1F < ONC1=CCCC1F < ON[C@@]12CC[C@@H]1[C@H]2F
0.00, 0.41, 1.11, 1.50, 3.08

C=C1OC(C(=O)Br)C1=C(C)C < CC1=C2[C@@H](C(=O)Br)O[C@H]2CC1 < C=C(C)[C@@]12C[C@@H]1O[C@@H]2C(=O)Br < C=C1C[C@](O)(Br)[C@H]2O[C@H]3C[C@]132 < C=C(C)C1=CC1O/C=C(\O)Br < C/C1=C2\CC2O/C=C(\Br)OC1
0.00, 0.16, 0.74, 1.92, 2.10, 2.45

O=C(CCBr)SP < POCCC(=S)Br < S=[PH2]C1(Br)CCO1 < OC/C=C(\Br)SP < PSC1(Br)CCO1
0.00, 0.99, 1.00, 1.08, 1.23

CCC(F)=C=CC=S < CCC(F)=C=C=CS < CC/C(F)=C\C1=CS1 < CC/C(F)=C/C1=CS1 < FC1(C#CCS)CC1
0.00, 0.42, 0.50, 0.57, 0.60